Loss of formaldehyde, calculated barrier (gas phase, no zero-point energy; closed-shell steps only; from a machine-learned potential)

(barrier; kJ/mol)
OCNC#CN(S)CCl>>C=O.N=C=CN(S)CCl  149 ± 3
CC(C=N)(CO)CO>>C/C(=C\N)CO.C=O  151 ± 2
C#CN(CO)SC>>C=C=NSC.C=O  153 ± 2
OC[C@]12COCO[C@@]1(Cl)O2>>C=O.O=CC(CO)C(=O)Cl  192 ± 3
CO[C@@H]1C=C[C@@H](C)C=C1>>C=O.CC1C=CC=CC1  193 ± 2
OCC1C=CCC=C1>>C1=CCCC=C1.C=O  196 ± 1
C=C(C(=O)OCC)C(C)OC>>C/C=C(\C)C(=O)OCC.C=O  197 ± 2
CC(CC(=S)Br)OCO>>C=O.CC(O)CC(=S)Br  199 ± 3
CC(OCO)SCN>>C=O.CC(O)SCN  200 ± 2
OCC1(S)N=CPC=C1S>>C=O.SC1=CPCN=C1S  210 ± 3
OCOC1(S)CN=CO1>>C=O.OC1(S)CN=CO1  213 ± 3
C=C[SiH](CO)/N=C/C>>C/C=N/[SiH]=C/C.C=O  218 ± 2
COC(C)=C=C(Br)C(C)S>>C=O.CC#C[C@H](Br)[C@@H](C)S  226 ± 3
N#CC1(CO)CSCO1>>C=O.N=C=C1CSCO1  242 ± 3
CC[C@H]1C(=C=O)[C@@H]1OC>>C=O.CCC1C=C1C=O  269 ± 2
C=CC1(C=O)CCCO1>>C=CC1=CCCO1.C=O  322 ± 2
OCC1C=CSC1>>C=CCC=S.C=O  328 ± 2
C=CC(CC)C/C(C)=C\OC>>C=CC(CC)CC(=C)C.C=O  335 ± 9
COC[C@@H]1C=C[C@@H](P(C)C)C=C1>>C=O.CP(C)[C@@H]1C=C[C@@H](C)C=C1  378 ± 9
OCC[C@@H]1C=C[C@H]([SiH3])C=C1>>C=O.C[C@@H]1C=C[C@H]([SiH3])C=C1  390 ± 3
OCCC1C=CCC=C1>>C=O.CC1C=CCC=C1  392 ± 2